Calculated relative energies of isomers, kJ/mol (gas phase, no zero-point energy; best shapes found; from a machine-learned potential, ±3 kJ/mol)

| isomer | energy |
|---|---|
| C=C(C)[C@]12C=CC(=S)[C@H]1C2 | 0 |
| C=C(C)C1=C2CSC2C=C1 | 20 |
| C=C(C)C1=CC=C2SCC21 | 24 |
| C=C(C)C1C=CC2=C1CS2 | 59 |
| CC1=C[C@]12C=C[C@@H]1SC[C@H]12 | 238 |

---

| isomer | energy |
|---|---|
| CC(=C=O)C(C)N | 0 |
| COC=C=C(C)N | 111 |
| CO/C=C1/NC1C | 167 |
| COC#CC(C)N | 172 |
| C=[O+]/[C-]=C/C(C)N | 348 |
| COC1=[C-]C(C)[NH2+]1 | 349 |

---

| isomer | energy |
|---|---|
| CC(O)CC(=S)CSCO | 0 |
| C[C@H](O)C[C@@H]1CSCOS1 | 19 |
| C[C@H]1C[C@H](CSCO)SO1 | 28 |
| C[C@H]1C[C@](S)(CSCO)O1 | 50 |

---

| isomer | energy |
|---|---|
| CC[C@H]1OC(=O)[C@@H](C)O1 | 0 |
| CCC(=O)OC(C)C=O | 21 |
| C=CC(=O)OC(O)CC | 30 |
| C[C@H]1O[C@H]2CC[C@]1(O)O2 | 56 |
| C/C=C/OC(C)C(=O)O | 60 |
| C/C=C\OC(C)C(=O)O | 64 |

---

| isomer | energy |
|---|---|
| CCC(=O)C(C)F | 0 |
| CCC(F)C(C)=O | 1 |
| C=CC(O)(F)CC | 27 |
| C/C=C(\F)C(C)O | 55 |
| C/C=C(/F)C(C)O | 62 |
| CC[C@]1(F)O[C@H]1C | 72 |

---

| isomer | energy |
|---|---|
| CCCN(CN)C(C)=O | 0 |
| CC1(O)CCCN1CN | 49 |
| CC(=O)CCCNCN | 63 |

---

| isomer | energy |
|---|---|
| CC(C)(C)C1([SiH3])C=NCC1 | 0 |
| C/C=N\C=C(/[SiH3])C(C)(C)C | 53 |
| CC(C)(C)C1([SiH3])[C]NCC1 | 128 |
| CC(C)(C)C1([SiH3])C=[NH+][CH-]C1 | 155 |

---

| isomer | energy |
|---|---|
| C=C1N=C(CC)C(C)N1 | 0 |
| C=C/C(CC)=N\C(C)=N | 46 |
| C=C=NC(C)C(=N)CC | 108 |
| C=C1[N-]C(CC)C(C)=[NH+]1 | 152 |
| C/C=C(CC)/N=C1/CN1 | 187 |
| [CH-]=C1N=C(CC)C(C)[NH2+]1 | 294 |

---

| isomer | energy |
|---|---|
| C[C@]12SCN[C@H]1S2 | 0 |
| C=C1SCNC1S | 4 |
| SCC1=CNCS1 | 9 |
| C=NC(S)C(C)=S | 60 |
| C=NC(S)C(=C)S | 74 |
| C=C1SC[NH2+]C1[S-] | 102 |

---

| isomer | energy |
|---|---|
| C[C@H]1C=C(S)[Si@](C)(F)O1 | 0 |
| C[C@H]1CC(=S)[Si@](C)(F)O1 | 21 |
| C=CCC(=S)[Si](C)(O)F | 48 |
| C=CO[Si](C)(F)C(=C)S | 85 |
| C=C(C)O[Si](C)(F)C=S | 85 |
| CC(=O)CC(=S)[SiH](C)F | 166 |